Addition: 10 computed examples (gas phase, no zero-point energy; relative to separate molecules; closed-shell steps only; machine-learned potential, ±0.8 kcal/mol)

(reaction energy, barrier; kcal/mol)
N=CCC=C=O.NC1=CCC1Br>>N=CCC#CO[C@]1(N)CC[C@H]1Br  6.0  38.3
C=CC(=O)CN.OC1(O)OO1>>C=CC(O)(CN)OC1(O)OO1  -5.8  31.8
NC1=CCN1.S=C1CC=NO1>>N=C1NC[C@H]1[C@H]1CC(=S)ON1  -28.9  21.3
C=C(C)P(C)Br.O=C1C=NC1>>CP(Br)C(C)(C)C1N=CC1=O  -26.1  33.4
C1=NPCO1.C=NC(C)Br>>C[C@H](Br)NC[C@@H]1N=PCO1  -17.2  28.0
N/N=C\Br.O[C@]12C=COO[C@H]1O2>>O[C@]12C[C@H](N/N=C\Br)OO[C@H]1O2  -27.1  48.9
CB(CO)NO.FC1=NC1Br>>CB(CO[C@]1(F)N[C@H]1Br)NO  -33.6  31.9
BrCC1=CCO1.CC(=O)C(C)=O>>CC(=O)[C@](C)(O)[C@@]1(CBr)C=CO1  -17.1  35.3
C=CN=C=O.O=C1CSC1O>>C=C/N=C(/O)OC1SCC1=O  0.2  43.8
C=C1OP1C.CNN=C=N>>CNN(C#N)CC1OP1C  -31.9  34.0